Calculated reactions (electronic energies, gas phase; closed-shell steps only; machine-learned potential, ±0.6 kcal/mol)

reaction, barrier (kcal/mol)
C=C1C=C(O)C(N)C1=C>>NC1C(O)=CC2=C1CC2  60
C=C1C=C(O)C(N)C1=C>>C=C1C(C)=CC(O)=C1N  76
C=C1C=C(O)C(N)C1=C>>C=C(C=C=O)C(=C)CN  88